Lowest calculated barriers found (gas phase, no zero-point energy; products apart; ±0.7 kcal/mol)

Start: C[SiH2]C(=O)SC[C@@H]1O[C@H]1N
- C[SiH2]C(=O)SCC(O)C=N: reaction energy -11.9 kcal/mol   barrier 34.9 kcal/mol
- C[SiH2]SC[C@@H]1O[C@H]1N.[C-]#[O+]: reaction energy -7.4 kcal/mol   barrier 35.8 kcal/mol
- C[Si@H]1O[C@@H](N)CCSC1=O: reaction energy -59.4 kcal/mol   barrier 58.9 kcal/mol
- C[SiH2]C(=O)S/C=C\C(N)O: reaction energy -8.1 kcal/mol   barrier 60.5 kcal/mol
- C[SiH2]C(=O)SCC(N)C=O: reaction energy -14.2 kcal/mol   barrier 60.8 kcal/mol
- C[SiH2]C(=O)S/C=C/C(N)O: reaction energy -8.6 kcal/mol   barrier 61.4 kcal/mol
- C[SiH2]C(=O)[S+]1C[C-]1C(N)O: reaction energy 46.2 kcal/mol   barrier 68.6 kcal/mol

Start: OCC(P)/N=C1/CO1
- C=O.[C-]#[N+]C(P)CO: reaction energy 8.0 kcal/mol   barrier 29.7 kcal/mol
- C=O.P/C=N/C1CO1: reaction energy 17.1 kcal/mol   barrier 56.7 kcal/mol
- P[C@@H]1CO[C@]2(CO2)N1: reaction energy -11.6 kcal/mol   barrier 56.9 kcal/mol